Calculated reactions, lowest barriers found (gas phase, electronic energies; reactants and products apart; closed-shell steps only)

**CS(=O)n1ccc(=O)cc1**
→ CSOC1C=NC=CC1=O: Ea = 36.8 ± 0.7 kcal/mol, energy change 19.8 ± 0.7 kcal/mol  ([2,3] sigmatropic shift)
→ C=S=O.O=C1C=CN=CC1: Ea = 50.8 ± 0.7 kcal/mol, energy change 28.3 ± 0.7 kcal/mol
→ [CH2-][S+](O)n1ccc(=O)cc1: Ea = 53.9 ± 0.7 kcal/mol, energy change 34.5 ± 0.7 kcal/mol  ([1,3] hydrogen shift)
→ C#C.CS(=O)/N=C/C=C=O: Ea = 91.1 ± 0.7 kcal/mol, energy change 66.9 ± 0.7 kcal/mol  (retro-[4+2] cycloaddition)
→ C[S+](O)N1C=C=C([O-])C=C1: Ea = 102.7 ± 0.7 kcal/mol, energy change 93.5 ± 0.7 kcal/mol  ([1,5] hydrogen shift)


**O=C(O)CC1(S)CC1**
→ OC1(O)CC2(CC2)S1: Ea = 47.2 ± 0.6 kcal/mol, energy change 25.2 ± 0.6 kcal/mol
→ O.O=C1CC2(CC2)S1: Ea = 54.7 ± 0.6 kcal/mol, energy change 23.3 ± 0.6 kcal/mol  (loss of water)
→ CCC(=S)CC(=O)O: Ea = 60.0 ± 0.6 kcal/mol, energy change -8.2 ± 0.6 kcal/mol
→ C=C(O)O.S=C1CC1: Ea = 60.3 ± 0.6 kcal/mol, energy change 58.8 ± 0.6 kcal/mol
→ OC(O)=CC1(S)CC1: Ea = 75.1 ± 0.6 kcal/mol, energy change 23.4 ± 0.6 kcal/mol  ([1,3] hydrogen shift)
→ CC1(S)CC1.O=C=O: Ea = 83.4 ± 0.6 kcal/mol, energy change -4.6 ± 0.6 kcal/mol  (loss of carbon dioxide)
→ CC(=O)O.S=C1CC1: Ea = 93.0 ± 0.6 kcal/mol, energy change 31.8 ± 0.6 kcal/mol  (loss of acetic acid)


**CC(=O)n1ccc(=O)cc1**
→ CC(=O)N1C=C=C(O)C=C1: Ea = 63.6 ± 0.7 kcal/mol, energy change 45.3 ± 0.7 kcal/mol  ([1,3] hydrogen shift)
→ C=C(O)n1ccc(=O)cc1: Ea = 69.0 ± 0.7 kcal/mol, energy change 20.7 ± 0.7 kcal/mol  ([1,3] hydrogen shift)
→ C=C=O.O=C1C=CN=CC1: Ea = 76.4 ± 0.7 kcal/mol, energy change 50.9 ± 0.7 kcal/mol  (loss of ketene)
→ C=C=O.O=c1cc[nH]cc1: Ea = 78.6 ± 0.7 kcal/mol, energy change 33.5 ± 0.7 kcal/mol  (loss of ketene)
→ C#C.CC(=O)/N=C/C=C=O: Ea = 99.9 ± 0.7 kcal/mol, energy change 78.1 ± 0.7 kcal/mol  (retro-[4+2] cycloaddition)
→ CC(=O)[N+]1=CCC([O-])=C=C1: Ea = 111.5 ± 0.7 kcal/mol, energy change 83.8 ± 0.7 kcal/mol  (hydrogen shift)


**C[Si]1=[NH+][CH-]C1CSNO**
→ C/[Si](C=N)=C/CSNO: Ea = 51.5 ± 0.6 kcal/mol, energy change 9.2 ± 0.6 kcal/mol
→ C[Si]1=[NH+][CH-]C1CS.N=O: Ea = 58.1 ± 0.7 kcal/mol, energy change 24.2 ± 0.6 kcal/mol


**C=C[C@@H](C)[C@@]1(N)CS1**
→ C=CC(C)C(=N)CS: Ea = 24.2 ± 0.6 kcal/mol, energy change -0.9 ± 0.6 kcal/mol
→ C=C/C(C)=C(/N)CS: Ea = 38.4 ± 0.6 kcal/mol, energy change -2.9 ± 0.6 kcal/mol
→ C=C[C@@H](C)[C@H](N)C=S: Ea = 40.3 ± 0.6 kcal/mol, energy change 6.7 ± 0.6 kcal/mol
→ C=CC(C)/C(N)=C\S: Ea = 45.3 ± 0.6 kcal/mol, energy change 2.7 ± 0.6 kcal/mol
→ C=CCC.N=C1CS1: Ea = 110.6 ± 0.6 kcal/mol, energy change 28.7 ± 0.6 kcal/mol


**C[C@H]1[C@H]2CC[C@@H]1[C@@H]2N**
→ C[C@@H]1C=CC[C@H]1[CH-][NH3+]: Ea = 82.5 ± 0.6 kcal/mol, energy change 55.4 ± 0.6 kcal/mol
→ C[C@@H]1CCC[C@H]1C=N: Ea = 84.8 ± 0.6 kcal/mol, energy change -12.9 ± 0.6 kcal/mol
→ C=C[C@@H]1CCC[C@H]1N: Ea = 91.4 ± 0.7 kcal/mol, energy change -7.2 ± 0.6 kcal/mol


**O=CN(CCl)CC(F)(F)F**
→ C=NCC(F)(F)F.O=CCl: Ea = 46.1 ± 0.7 kcal/mol, energy change 31.6 ± 0.7 kcal/mol
→ FC(F)(F)CO/C=N/CCl: Ea = 74.2 ± 0.7 kcal/mol, energy change 19.6 ± 0.7 kcal/mol  ([1,3] shift of a group)
→ FC(F)(F)C/N=C/OCCl: Ea = 74.8 ± 0.7 kcal/mol, energy change 17.7 ± 0.7 kcal/mol  ([1,3] shift of a group)
→ O[C@@H]1[C@H](C(F)(F)F)N1CCl: Ea = 77.1 ± 0.7 kcal/mol, energy change 34.5 ± 0.7 kcal/mol
→ F.O=CN(C=C(F)F)CCl: Ea = 78.9 ± 0.7 kcal/mol, energy change 33.7 ± 0.7 kcal/mol  (loss of hydrogen fluoride)
→ O=CN(CCl)C(F)(F)CF: Ea = 101.7 ± 0.7 kcal/mol, energy change 13.7 ± 0.7 kcal/mol
→ C=O.FC(F)(F)/C=N\CCl: Ea = 106.2 ± 0.7 kcal/mol, energy change 50.8 ± 0.7 kcal/mol  (loss of formaldehyde)
→ C=NCCl.O=CC(F)(F)F: Ea = 106.3 ± 0.8 kcal/mol, energy change 44.1 ± 0.7 kcal/mol


**C=CO/C=C\SC**
→ C=COC[C]SC: Ea = 59.7 ± 0.5 kcal/mol, energy change 41.9 ± 0.5 kcal/mol  ([1,2] hydrogen shift)
→ C#C.CSCC=O: Ea = 64.3 ± 0.5 kcal/mol, energy change 22.5 ± 0.5 kcal/mol  (loss of acetylene)
→ CS/C=C\CC=O: Ea = 65.8 ± 0.5 kcal/mol, energy change -17.3 ± 0.5 kcal/mol  ([1,3] shift of a group)
→ CCC1OC=CS1: Ea = 72.1 ± 0.5 kcal/mol, energy change -21.2 ± 0.5 kcal/mol
→ CS[C@@H]1C[C@@H]2O[C@@H]21: Ea = 72.6 ± 2.1 kcal/mol, energy change 11.8 ± 0.5 kcal/mol


**S=C/C=C1/NO1**
→ O=C1NC1C=S: Ea = 11.6 ± 2.2 kcal/mol, energy change -40.9 ± 0.4 kcal/mol  ([1,3] shift of a group)


**CC1=C(N)NO1.NCC(=O)CF**
→ CC1=C(NC(O)(CN)CF)NO1: Ea = 35.2 ± 0.8 kcal/mol, energy change -12.9 ± 0.8 kcal/mol  (addition)


**C#CC#CCS.O=C(O)C(O)F**
→ O[C@@H](F)[C@@]1(O)C=C=C=C(CS)O1: Ea = 44.6 ± 0.8 kcal/mol, energy change 22.8 ± 0.9 kcal/mol  ([4+2] cycloaddition)
→ O[C@@H](F)[C@@]1(O)OC=C=C=C1CS: Ea = 52.1 ± 0.8 kcal/mol, energy change 27.1 ± 0.8 kcal/mol  ([4+2] cycloaddition)


**COCCN(C=O)CC1CC1**
→ C=CCCN(C=O)CCOC: Ea = 72.7 ± 2.1 kcal/mol, energy change -4.3 ± 0.8 kcal/mol
→ C=C(C)CN(C=O)CCOC: Ea = 74.2 ± 2.1 kcal/mol, energy change -6.2 ± 0.8 kcal/mol
→ C=C1CC1.COCCNC=O: Ea = 97.7 ± 0.8 kcal/mol, energy change 30.8 ± 0.8 kcal/mol